[R]c1ccco1 with cyanomethanide (hydrogen transfer between molecules): calculated barriers for 8 substituents R (electronic energies, gas phase; relative to the pair in contact; products in contact; lowest routes found; ±0.8 kcal/mol)

R = isopropenyl: C=C(C)c1ccco1.[CH2-]C#N → C=C(C)c1cc[c-]o1.CC#N

R,barrier / kcal/mol,reaction energy / kcal/mol
2-furyl,11.5,4.2
isopropenyl,14.6,8.0
4-fluorophenyl,14.5,7.0
methoxycarbonyl,13.3,5.6
formyl,12.5,3.0
H,13.7,7.9
4-chlorophenyl,12.2,3.5
methylsulfonyl,11.2,0.4